Calculated reaction energies (gas phase, no zero-point energy; products apart; closed-shell steps only; machine-learned potential, ±0.8 kcal/mol)

Fc1cc[c:2]([CH:3](F)F)[o:1]1 → FC(/C=C\[CH:2]=[C:3](F)F)=[O:1] (rearrangement): broken O1–C2, C3–H4; formed C2–H4; ΔE = -4.9 kcal/mol

F[c:1]1ccc([CH:2](F)[F:3])o1 → F[C:1]1([F:3])C=C/C(=[CH:2]\F)O1 ([1,5] shift of a group): broken C2–F3; formed C1–F3; ΔE = 3.0 kcal/mol

Fc1c[cH:1][c:3](C(F)F)[o:2]1 → FC(C=[C:1]=[CH:3]C(F)F)=[O:2] (rearrangement): broken C1–H4, O2–C3; formed C3–H4; ΔE = 9.0 kcal/mol

F[c:1]1ccc([CH:2](F)[F:3])o1 → F[C:1]1([F:3])C=C/C(=[CH:2]/F)O1 ([1,5] shift of a group): broken C2–F3; formed C1–F3; ΔE = 2.8 kcal/mol

F[c:1]1ccc([CH:2](F)F)o1 → F[CH:1]1C=CC(=[C:2](F)F)O1 ([1,5] hydrogen shift): broken C2–H3; formed C1–H3; ΔE = 13.9 kcal/mol

---

CP(C)c1c[cH:1]c([CH:2]2[CH2:3][CH2:4]2)o1 → CP(C)C1=C[CH2:1]/C(=[CH:2]\[CH:3]=[CH2:4])O1 (rearrangement): broken C2–C4, C3–H5; formed C1–H5; ΔE = 6.4 kcal/mol

C[P:2]([c:1]1ccc(C2CC2)o1)[CH3:3] → C[P:2]=[CH2:3].c1c[cH:1]oc1C1CC1 (fragmentation): broken C1–P2, C3–H4; formed C1–H4; ΔE = 33.3 kcal/mol

CP(C)c1cc[c:2]([CH:3]2CC2)[o:1]1 → CP(C)/C(=C/C=[C:2]=[C:3]1CC1)[OH:1] (rearrangement): broken O1–C2, C3–H4; formed O1–H4; ΔE = 47.1 kcal/mol

CP(C)c1[cH:2][cH:1][c:4](C2CC2)[o:3]1 → CP(C)C([CH2:2][C:1]#[C:4]C1CC1)=[O:3] (rearrangement): broken C1–H5, O3–C4; formed C2–H5; ΔE = 32.6 kcal/mol

---

CO[P:4](=O)(OC)[O:3][c:1]1ccc[o:2]1 → CO[P:4](=O)(OC)[O:2]/C=C\C=[C:1]=[O:3] (rearrangement): broken C1–O2, O3–P4; formed O2–P4; ΔE = 13.5 kcal/mol

CO[P:1](Oc1ccco1)(O[CH3:3])=[O:2] → CO[P:1]1(Oc2ccco2)([OH:2])O[CH2:3]1 (rearrangement): broken C3–H4; formed P1–C3, O2–H4; ΔE = 46.4 kcal/mol

---

N#Cc1ccc(-c2ccc([NH2:1])[cH:2]c2)o1 → N#Cc1ccc(C2=C[CH2:2]C(=[NH:1])C=C2)o1 ([1,3] hydrogen shift): broken N1–H3; formed C2–H3; ΔE = 28.4 kcal/mol